Calculated start, saddle point and product (gas phase, electronic energies; from a machine-learned potential, ±0.02 eV)

CN(O)C(N)C=O → C=NO.N/C=C\O

Start (Å)
C -0.406 -1.437 0.312
N 0.518 -0.379 0.701
O 0.039 0.122 1.967
C 0.515 0.784 -0.223
N 1.120 0.488 -1.482
C -0.907 1.282 -0.439
O -1.514 1.106 -1.469
H -0.167 -1.743 -0.704
H -1.452 -1.125 0.358
H -0.258 -2.283 0.977
H 0.785 -0.032 2.552
H 1.074 1.554 0.310
H 0.445 0.104 -2.127
H 1.901 -0.142 -1.371
H -1.379 1.767 0.427

Saddle point (Å), 2.08 eV above the start
C -0.542 -1.505 0.244
N 0.377 -0.800 0.958
O -0.193 -0.513 2.200
C 0.711 1.226 -0.509
N 1.142 0.600 -1.635
C -0.626 1.305 -0.191
O -1.491 0.590 -0.838
H -0.082 -2.118 -0.522
H -1.201 -0.607 -0.413
H -1.330 -1.977 0.824
H 0.498 -0.014 2.646
H 1.451 1.750 0.075
H 0.448 0.044 -2.109
H 2.077 0.235 -1.643
H -0.928 1.849 0.700

Product (Å), +0.44 eV from the start
C -0.061 -3.083 0.152
N 0.104 -1.830 -0.003
O -0.285 -1.134 1.139
C 0.742 1.736 0.026
N 1.295 1.175 -1.122
C -0.572 1.913 0.210
O -1.448 1.501 -0.770
H 0.213 -3.711 -0.680
H -2.321 1.402 -0.390
H -0.454 -3.502 1.071
H -0.117 -0.210 0.906
H 1.429 2.116 0.766
H 0.628 0.618 -1.639
H 2.129 0.641 -0.943
H -0.970 2.435 1.066

Bond lengths, start to saddle to product (Å; atoms in order): C1–H9 1.09, 1.29, 5.05; N2–C4 1.49, 2.52, 3.62; O7–H9 2.88, 1.30, 0.96